Isomers by computed energy, kJ/mol (gas phase, no zero-point energy; best shapes found; ±3 kJ/mol)

CC[C@H]1N=C[C@H](CC)O1 < C/C=C1/CNC(CC)O1 < CC/C=N\CC(=O)CC < CC/C=N\C=C(\O)CC < C/C=C(/O)C/N=C\CC
0, 22, 27, 52, 69

---

CCC1CCCCP1[SiH2]C < CCC1CCCCP1C[SiH3] < CC/C=C/CCCPC[SiH3] ≈ CCCCCCC/P=C/[SiH3]
0, 34, 137, 137